Substituent effects on [R]C[N+](C)(C)CC (loss of ethane), computed (gas phase, no zero-point energy; products in contact; closed-shell steps only; lowest routes found; ±0.03 eV)

R = tert-butyl: CC[N+](C)(C)CC(C)(C)C → CC.C[N+](C)=CC(C)(C)C

| R | barrier relative to R = H (eV) | reaction energy (eV) |
|---|---|---|
| bromo | -0.30 | +0.73 |
| dimethylamino | -0.23 | -0.11 |
| chloro | -0.21 | +0.73 |
| methoxy | -0.11 | +0.15 |
| propargyl | -0.07 | +0.63 |
| tert-butyl | -0.05 | +0.46 |
| methylthio | -0.05 | +0.25 |
| H | 0.00 | +0.93 |
| allyl | +0.05 | +0.61 |
| trimethylsilyl | +0.06 | +0.53 |
| vinyl | +0.08 | +0.39 |
| cyclobutyl | +0.09 | +0.47 |
(R = H: 3.69 eV)